Reactions found by calculation (electronic energies, gas phase; products apart; closed-shell steps only; machine-learned potential, ±0.8 kcal/mol)

CO[C:3](C[SiH2]c1c[cH:1]cc[cH:2]1)=[O:4]>>CO[C@:3]12C[SiH2]C3=C[C@H:1](C=C[C@H:2]31)[O:4]2
formed C1-O4, C2-C3
activation energy 78 kcal/mol, energy change +64 kcal/mol

COC([CH2:1][SiH2][c:2]1cccc[cH:3]1)=[O:4]>>COC1=[CH:1][SiH2][C@H:2]2C=CC=C[C@@H:3]2[O:4]1
broken C1-H5; formed C2-H5, C3-O4
activation energy 90 kcal/mol, energy change +48 kcal/mol

c1ccc([SiH2]C[C:1](=[O:2])[O:3][CH3:4])cc1>>[O:3]=[CH2:4].c1ccc([SiH2]C[C:1][OH:2])cc1
broken C1-O3, C4-H5; formed O2-H5
activation energy 106 kcal/mol, energy change +85 kcal/mol

Cl[C@H]1OCCO[C@@H]1[C@@H:2]([NH2:1])[OH:3]>>Cl[C@H]1OCCO[C@@H]1[CH:2]=[O:3].[NH3:1]
broken N1-C2, O3-H4; formed N1-H4
activation energy 45 kcal/mol, energy change +15 kcal/mol

Cl[C@H]1OCCO[C@@H]1[C@@H:2]([NH2:1])[OH:3]>>Cl[C@H]1OCCO[C@@H]1[CH:2]=[NH:1].[OH2:3]
broken N1-H4, C2-O3; formed O3-H4
activation energy 59 kcal/mol, energy change +16 kcal/mol

N[C@@H:1]([OH:2])[C@H:3]1OCCO[C@@H]1Cl>>ClC1OCCO[CH2:3]1.N[CH:1]=[O:2]
broken C1-C3, O2-H4; formed C3-H4
activation energy 80 kcal/mol, energy change +7 kcal/mol